Partners for O=C=Cc1ccc(C(F)(F)F)cc1: lowest calculated barriers found (gas phase, no zero-point energy; relative to separate molecules; from a machine-learned potential, ±0.05 eV)

dimethylborane: CB(C)O/C=C/c1ccc(C(F)(F)F)cc1, barrier 0.43 eV, ΔE -2.42 eV
hydrazoic acid: O=C1NN=NC1c1ccc(C(F)(F)F)cc1, barrier 0.99 eV, ΔE -1.55 eV
hydroxylamine: NOC(=O)/C=C1/C=CC(C(F)(F)F)=CC1, barrier 1.34 eV, ΔE -0.48 eV
hydrogen cyanide: O=C1C=C2C=CC(C(F)(F)F)=CC2C=N1, barrier 1.51 eV, ΔE -0.21 eV
phosphine: O=CC(P)c1ccc(C(F)(F)F)cc1, barrier 1.60 eV, ΔE -0.92 eV